Calculated reaction energies (gas phase, no zero-point energy; relative to separate molecules; machine-learned potential, ±0.7 kcal/mol)

product, reaction energy (kcal/mol)

Cl.OCCc1ccccc1
OCCC1=CC(Cl)CC=C1	15.7  (addition)
OCCC1=CC=CCC1Cl	13.8  (addition)
OCCC1(Cl)C=CCC=C1	18.2  (addition)
OCCC1(Cl)C=CC=CC1	17.0  (addition)
OCCC1=CC=CC(Cl)C1	13.0  (addition)
OCC[C@H]1C=C[C@H](Cl)C=C1	20.2  (addition)
OCCC1=CCC(Cl)C=C1	16.4  (addition)
OCC[C@@H]1C=CC=C[C@H]1Cl	18.8  (addition)